Calculated reactions, lowest barriers found (gas phase, no zero-point energy; closed-shell steps only)

Reactant: C=C[C@@H]1[C@H]2CC[C@@H](F)[C@@H]12
Product: C/C=C\C1=CCCC1F
Barrier: 244 ± 9 kJ/mol
Reaction energy: -44 ± 3 kJ/mol